Addition, calculated (gas phase, electronic energies; relative to the pair in contact; ±0.9 kcal/mol)

(barrier, reaction energy; kcal/mol)
C=[N+]([O-])[O-].COC/C=C\C(=O)OC → COCC(/C=C(\[O-])OC)C[N+](=O)[O-]: 7.9, -12.2
C=[N+]([O-])[O-].O=C=NCS → O=[N+]([O-])C/C([O-])=N\CS: 9.2, -4.4
C=[N+]([O-])[O-].COC(=O)c1ccccn1 → COC(=O)C1(C[N+](=O)[O-])C=CC=C[N-]1: 16.6, 11.8
C=[N+]([O-])[O-].COC/C=C\C(=O)OC → C=[N+]([O-])OC(/C=C(/[O-])OC)COC: 16.8, 13.4
C=[N+]([O-])[O-].COC(=O)c1ccccn1 → CO/C([O-])=C1/C=CC(C[N+](=O)[O-])C=N1: 17.7, 2.9